NCOc1ccccc1 with 6 partners: lowest calculated barriers found (electronic energies, gas phase; reactants and products apart; from a machine-learned potential, ±4 kJ/mol)

| partner | products | barrier (kJ/mol) | reaction energy (kJ/mol) |
|---|---|---|---|
| performic acid | C=N.O=C1C=CC=CC1O.O=CO | 77 | -98 |
| borane | BC1(OCN)C=CC=CC1 | 87 | 25 |
| phosphaethene | NCO[C@@]12C=C[C@@H](C=C1)CP2 | 99 | -6 |
| methyl vinyl ether | CO[C@H]1C[C@@H]2C=C[C@@]1(OCN)C=C2 | 182 | 46 |
| acetic acid | CC(O)(O)NCOc1ccccc1 | 195 | 17 |
| silane | [H][H].[SiH3]NCOc1ccccc1 | 201 | -19 |